Calculated start, saddle point and product (electronic energies, gas phase; from a machine-learned potential, ±0.7 kcal/mol)

ClCC1C=CCC1.[CH2-]C#N → N#CCCC1C=CCC1.[Cl-] (substitution at carbon)

21
reactant, positions in Å
C 0.1 -1.0 -2.5
C 1.1 -1.1 -1.6
C 0.9 -0.1 -0.5
C -0.6 0.3 -0.6
C -0.9 -0.0 -2.1
C 1.2 -0.6 0.9
Cl 3.0 -1.0 1.0
H 0.1 -1.6 -3.4
H 2.0 -1.7 -1.7
H 1.6 0.8 -0.7
H -0.8 1.3 -0.4
H -1.1 -0.3 0.0
H -1.9 -0.4 -2.2
H -0.9 0.8 -2.8
H 0.7 -1.5 1.1
H 1.0 0.1 1.6
C -0.8 1.7 2.8
C -1.3 0.4 2.7
N -1.8 -0.7 2.5
H -0.3 1.9 3.8
H -1.3 2.5 2.3

21
transition state, 13.7 kcal/mol above the reactant
C 0.3 -0.8 -2.4
C 1.3 -0.6 -1.5
C 0.7 0.1 -0.3
C -0.8 0.0 -0.5
C -1.0 -0.3 -2.0
C 1.1 -0.3 1.1
Cl 2.7 -1.8 0.8
H 0.5 -1.3 -3.4
H 2.3 -0.9 -1.6
H 1.0 1.2 -0.4
H -1.4 0.9 -0.2
H -1.2 -0.8 0.1
H -1.8 -1.0 -2.2
H -1.3 0.6 -2.6
H 0.5 -1.0 1.6
H 1.8 0.3 1.7
C -0.4 1.3 2.3
C -1.6 0.6 2.5
N -2.5 -0.1 2.6
H 0.2 1.5 3.1
H -0.5 2.2 1.6

21
product, -53.8 kcal/mol relative to the reactant
C -0.1 -1.1 -2.3
C 0.8 -0.9 -1.3
C 0.3 0.0 -0.3
C -1.2 0.1 -0.6
C -1.3 -0.3 -2.0
C 0.7 -0.4 1.2
Cl 3.4 1.6 0.8
H 0.1 -1.7 -3.2
H 1.8 -1.3 -1.3
H 0.8 1.0 -0.4
H -1.6 1.1 -0.4
H -1.7 -0.6 0.1
H -2.2 -0.9 -2.2
H -1.3 0.5 -2.7
H 0.1 -1.3 1.4
H 1.7 -0.7 1.2
C 0.5 0.7 2.2
C -0.9 1.1 2.4
N -2.0 1.4 2.6
H 0.9 0.3 3.2
H 1.1 1.5 1.9

Bond lengths, start to saddle to product (Å; atoms in order): C6–Cl7 1.81, 2.15, 3.38; C6–C17 3.60, 2.49, 1.53